Calculated relative energies of isomers, kJ/mol (electronic energies, gas phase; best shapes found)

C=C(C)OC(F)CC  0
C/C=C/OC(F)CC  5 ± 2
C=CCOC(F)CC  19 ± 2
CCC(F)OC1CC1  43 ± 2
CC(F)COC1CC1  78 ± 2

C=NC/N=C(\N)NC  0
C=NC/N=C(\[NH-])[NH2+]C  135 ± 2
C=NC/N=C(\[NH3+])[N-]C  156 ± 2

CCCC(O)(CC)C(N)=S  0
CCC(O)(CC)C(=S)NC  17 ± 3
CCC(CC)(OC)C(N)=S  45 ± 3
CCC(CC)(OC)C(=N)S  111 ± 3

CSC1[C]N(C)N(N)S1  0
CSC#CN(C)N(N)S  56 ± 3
CSC1=[C-]N(C)[N+]1(N)S  261 ± 3

C/C=C(\S)C(C)C=S  0
C[C@@H]1S[C@H]2[C@H](C)[C@@]12S  31 ± 2
CCS[C@@H]1C(=S)[C@H]1C  72 ± 2
C[C@@H]1[S+]=C[C@H](C)[C@H]1[S-]  99 ± 9
CC1=C[C@]1(S)[C@H](C)S  118 ± 2

O=C=CSCCC=O  0
C#COC(O)CC=S  175 ± 2
C#COC1CCSO1  182 ± 2